Easiest reactions found, calculated (electronic energies, gas phase; reactants and products apart)

{
  "reactant": "C=C(N=C=CO)C(C)C",
  "reactions_kj_mol": [
    {
      "product": "C=C=C(C)C.N#CCO",
      "barrier": 215,
      "reaction_energy": 16,
      "error": 3
    },
    {
      "product": "C/C(=N\\C#CO)C(C)C",
      "barrier": 225,
      "reaction_energy": 26,
      "error": 3,
      "type": "[1,5] hydrogen shift"
    },
    {
      "product": "C=O.[C-]#[N+]C(=C)C(C)C",
      "barrier": 276,
      "reaction_energy": 20,
      "error": 3,
      "type": "loss of formaldehyde"
    }
  ]
}

{
  "reactant": "C=COC.[N-]=[N+]=CCF",
  "reactions_kj_mol": [
    {
      "product": "CO[C@@H]1CN=N[C@@H]1CF",
      "barrier": 85,
      "reaction_energy": -136,
      "error": 3,
      "type": "[3+2] cycloaddition"
    },
    {
      "product": "CO[C@@H]1CN=N[C@H]1CF",
      "barrier": 85,
      "reaction_energy": -141,
      "error": 3,
      "type": "[3+2] cycloaddition"
    },
    {
      "product": "CO[C@@H]1C[C@H](CF)N=N1",
      "barrier": 92,
      "reaction_energy": -150,
      "error": 3,
      "type": "[3+2] cycloaddition"
    },
    {
      "product": "COC1CN1/N=C/CF",
      "barrier": 119,
      "reaction_energy": -5,
      "error": 3,
      "type": "[2+1] cycloaddition"
    },
    {
      "product": "COC(C)[N-][N+]#CCF",
      "barrier": 151,
      "reaction_energy": 2,
      "error": 3,
      "type": "addition"
    },
    {
      "product": "COCC[N-][N+]#CCF",
      "barrier": 164,
      "reaction_energy": 38,
      "error": 3,
      "type": "addition"
    }
  ]
}

{
  "reactant": "C/C=C(\\CN)C(O)O",
  "reactions_kj_mol": [
    {
      "product": "C/C=C(/C=O)CN.O",
      "barrier": 194,
      "reaction_energy": 29,
      "error": 2,
      "type": "loss of water"
    },
    {
      "product": "C=C(C(C)N)C(O)O",
      "barrier": 321,
      "reaction_energy": 2,
      "error": 9,
      "type": "[1,3] shift of a group"
    },
    {
      "product": "CCC1(C(O)O)CN1",
      "barrier": 331,
      "reaction_energy": 31,
      "error": 2
    },
    {
      "product": "C[C@@H]1[C@@H](O)[C@]1(O)CN",
      "barrier": 344,
      "reaction_energy": 61,
      "error": 9
    }
  ]
}

{
  "reactant": "C=COC.CCC=[N+]=[N-]",
  "reactions_kj_mol": [
    {
      "product": "CC[C@@H]1C[C@@H](OC)N=N1",
      "barrier": 65,
      "reaction_energy": -158,
      "error": 3,
      "type": "[3+2] cycloaddition"
    },
    {
      "product": "CC[C@@H]1N=NC[C@@H]1OC",
      "barrier": 77,
      "reaction_energy": -148,
      "error": 3,
      "type": "[3+2] cycloaddition"
    },
    {
      "product": "CC/C=N/N1CC1OC",
      "barrier": 122,
      "reaction_energy": -34,
      "error": 3,
      "type": "[2+1] cycloaddition"
    },
    {
      "product": "CC/C=N\\N1CC1OC",
      "barrier": 130,
      "reaction_energy": -28,
      "error": 3,
      "type": "[2+1] cycloaddition"
    },
    {
      "product": "C/C=C\\[N+](=[N-])C(C)OC",
      "barrier": 190,
      "reaction_energy": 21,
      "error": 3,
      "type": "addition"
    }
  ]
}